Isomers by computed energy, kcal/mol (gas phase, electronic energies; best shapes found; from a machine-learned potential)

NC(=O)NBr < N/C(O)=N\Br < N=C(O)NBr < [NH3+]/C([O-])=N/Br
0.0, 6.3 ± 0.3, 15.4 ± 0.3, 27.0 ± 0.4

COCNC(=O)N[Si](C)(C)C < COC/N=C(/O)N[Si](C)(C)C < COCN/C(O)=N\[Si](C)(C)C
0.0, 18.1 ± 0.8, 18.8 ± 0.8

C=C(C)CS(C)=O < C=C(C)COSC < [CH2-]/C(C)=C\[S+](C)O < C=C(C)C[S+]([CH2-])O < C=C([CH2-])C[S+](C)O
0.0, 4.8 ± 0.5, 24.9 ± 0.5, 28.6 ± 0.5, 61.0 ± 0.5

CONC(=O)NN(C)C < CO/N=C(/O)NN(C)C < CO/N=C(\[O-])[NH2+]N(C)C
0.0, 8.5 ± 0.6, 28.7 ± 0.6